Computed activation energies (gas phase, electronic energies; machine-learned potential, ±0.02 eV)

C[C@:1]1(S)[CH2:2][N:3]2C[C@@H:4]12>>C/[C:1](S)=[CH:4]\C[N:3]=[CH2:2]
broken C1-C2, N3-C4
Ea = 1.88 eV